Computed activation energies (gas phase, electronic energies; relative to separate molecules; closed-shell steps only; machine-learned potential)

reaction, barrier (eV)
CC1=C(F)S1.CN/C=C(/C)S>>C/N=C/[C@@](C)(S)[C@]1(F)S[C@H]1C  0.29 ± 0.04
CC1=C(F)S1.CN/C=C(/C)S>>CN[C@@H](C(C)=S)[C@@]1(F)S[C@@H]1C  0.31 ± 0.03
CC1=C(F)S1.CN/C=C(/C)S>>CN[C@@H](C(C)=S)[C@]1(C)S[C@H]1F  0.32 ± 0.03
CC1=C(F)S1.CN/C=C(/C)S>>C=C(S)[C@@H](NC)[C@]1(F)S[C@H]1C  0.70 ± 0.04
CC1=C(F)S1.CN/C=C(/C)S>>CN/C=C(/C)S[C@@]1(F)S[C@@H]1C  1.08 ± 0.03
CC1(C)NC=NN1>>CC(C)=[NH+][N-]C=N  1.42 ± 0.02
CC1(C)NC=NN1>>C.Cc1nnc[nH]1  3.49 ± 0.02
CNC(F)(OF)N(N)Cl>>CNC(F)(N=[NH2+])OF.[Cl-]  0.69 ± 0.03
CNC(F)(OF)N(N)Cl>>CNC(=O)F.[F-].[NH2+]=NCl  0.89 ± 0.03
CNC(F)(OF)N(N)Cl>>C/N=C(/OF)N(N)Cl.F  2.36 ± 0.03
CC(Cl)C1=NN1>>CC(Cl)N=C=N  1.40 ± 0.09
CC(Cl)C1=NN1>>CC1N=C1NCl  2.08 ± 0.02
CC(Cl)C1=NN1>>CC1(Cl)NC1=N  2.26 ± 0.09
CC(Cl)C1=NN1>>CC=C1N=N1.Cl  2.33 ± 0.09
CC(Cl)C1=NN1>>C=CC1=NN1.Cl  2.63 ± 0.02
NC1C(=O)C=C1S>>N/C=C(\S)C=C=O  1.04 ± 0.02
NC1C(=O)C=C1S>>N/C=C(/S)C=C=O  1.51 ± 0.02
NC1C(=O)C=C1S>>N=CC(=O)/C=C/S  2.26 ± 0.02
NC1C(=O)C=C1S>>NC1C(=O)CC1=S  2.50 ± 0.02
NC1C(=O)C=C1S>>NCC(=O)C=C=S  2.72 ± 0.02
BNC(/C=C/C)CC>>B=N.CC/C=C/CC  2.60 ± 0.02
BNC(/C=C/C)CC>>BN=C/C=C/C.CC  4.73 ± 0.02